Loss of formaldehyde: 15 computed examples (gas phase, no zero-point energy; products apart; closed-shell steps only; machine-learned potential)

(barrier, reaction energy; kcal/mol)
CON/C(=C/F)C(C)C | C=O.CC(C)C(=N)CF | 28.6 ± 0.7 | -29.4 ± 0.6
CC(=C=S)NCO | C=O.CC(=N)C=S | 34.1 ± 2.1 | +8.2 ± 0.5
OCN(P)C1CCC1 | C=O.PNC1CCC1 | 45.0 ± 0.6 | +18.5 ± 0.6
CNSC(=O)OCO[SiH3] | C=O.CNSC(=O)O[SiH3] | 46.1 ± 0.6 | +15.4 ± 0.6
CON1CC1=O | C=O.OC1=NC1 | 46.6 ± 0.4 | -17.2 ± 0.4
C/C=C(\Cl)C(C)OC | C/C=C(\Cl)CC.C=O | 48.7 ± 0.6 | +10.8 ± 0.6
CCC=C=C(BOC)OC | C=O.CCCC#CBOC | 49.9 ± 0.7 | +6.2 ± 0.7
C/C=C(\Cl)C(C)OC | C/C=C(/Cl)CC.C=O | 51.5 ± 0.6 | +12.3 ± 0.6
CSC(N)(/C=C/Br)CO | C=O.CS/C(N)=C\CBr | 52.7 ± 0.6 | +15.3 ± 0.6
C=C=C(NCN)OC | C=O.CC#CNCN | 54.3 ± 0.6 | +14.8 ± 0.6
CC(O)CC(=S)CSCO | C=O.CC(O)CC(=S)CS | 56.3 ± 0.7 | +22.1 ± 0.7
COC1=NC(OC)C1 | C=O.COC1CC=N1 | 61.2 ± 0.6 | +27.7 ± 0.6
CO[C@]1(C)NC(=O)[C@@H]1C | C=O.CC(=N)C(C)C=O | 71.9 ± 0.6 | +25.0 ± 0.6
C=CN(C=O)COC | C=C/N=C/OC.C=O | 86.4 ± 0.6 | +28.1 ± 0.6
NC(CO)C(P)=C=O | C=O.NCC(P)=C=O | 98.3 ± 0.6 | +22.7 ± 0.6